Partners for O=CC1=CCC1: lowest computed barriers found (gas phase, no zero-point energy; relative to the pair in contact; from a machine-learned potential, ±0.5 kcal/mol)

| partner | products | barrier (kcal/mol) | reaction energy (kcal/mol) |
|---|---|---|---|
| methanethiolate | CSC1CC/C1=C/[O-] | 1.1 | -14.1 |
| bromide | [CH-]=C(C=O)CCBr | 49.8 | 42.0 |
| chloride | [CH-]=C(C=O)CCCl | 53.2 | 37.2 |
| methaniminium | C1=C2CCC2[NH2+]CO1 | 14.9 | -15.0 |
| fluoride | [O-]C(F)C1=CCC1 | 5.8 | -3.2 |